Computed reactions, easiest found (electronic energies, gas phase; relative to separate molecules; machine-learned potential)

reaction, barrier, reaction energy (eV)
C#N.FC(F)(F)c1ccccn1 >> FC(F)(F)[C@]12C=C[C@H](C=N1)N=C2  1.72 ± 0.04  0.65 ± 0.04
C#N.FC(F)(F)c1ccccn1 >> FC(F)(F)[C@@]12C=C[C@@H](C=N1)C=N2  1.73 ± 0.04  0.63 ± 0.04
C#N.FC(F)(F)c1ccccn1 >> FC(F)(F)C1=N[C@H]2C=C[C@@H]1C=N2  1.75 ± 0.04  0.71 ± 0.04
C#N.FC(F)(F)c1ccccn1 >> FC(F)(F)C1=N[C@H]2C=C[C@@H]1N=C2  1.80 ± 0.04  0.74 ± 0.04
C#N.FC(F)(F)c1ccccn1 >> FC(F)(F)C1=CC2C=CN1C=N2  2.32 ± 0.04  1.53 ± 0.04
C#N.FC(F)(F)c1ccccn1 >> N#CC1(C(F)(F)F)C=CCC=N1  2.34 ± 0.04  0.45 ± 0.04
C#N.FC(F)(F)c1ccccn1 >> N#CC1C=CCN=C1C(F)(F)F  2.37 ± 0.04  0.43 ± 0.04
C#N.FC(F)(F)c1ccccn1 >> FC(F)(F)C1=CC2C=CN1N=C2  2.64 ± 0.04  2.22 ± 0.04
C#N.FC(F)(F)c1ccccn1 >> N=CC1C=C=C(C(F)(F)F)N=C1  4.42 ± 0.04  2.97 ± 0.04
C#N.c1ccc(-c2ccco2)nc1 >> N#C[C@H]1C=C[C@H](c2ccccn2)O1  1.94 ± 0.04  -0.07 ± 0.04
C#N.CS(=O)c1ccccn1 >> [CH2-][S+](OC=N)c1ccccn1  2.33 ± 0.03  0.86 ± 0.03
C#N.CS(=O)c1ccccn1 >> CS(=O)C1C=CC(C#N)C=N1  2.39 ± 0.04  0.29 ± 0.03
C#N.CS(=O)c1ccccn1 >> CS[C@]12N=CC=C[C@H]1N2C=O  2.47 ± 0.03  0.28 ± 0.03
C#N.CS(=O)c1ccccn1 >> CS(=O)C1(C=N)C=C=CC=N1  4.41 ± 0.04  2.79 ± 0.03
C#N.OCc1ccccn1 >> OCC1=N[C@H]2C=C[C@@H]1C=N2  1.67 ± 0.03  0.62 ± 0.03
C#N.OCc1ccccn1 >> OCC1=N[C@H]2C=C[C@@H]1N=C2  1.72 ± 0.03  0.64 ± 0.03
C#N.OCc1ccccn1 >> C=NC1C=CC=N/C1=C\O  2.07 ± 0.03  0.94 ± 0.03
C#N.OCc1ccccn1 >> N=COCc1ccccn1  2.39 ± 0.03  -0.50 ± 0.03
C#N.OCc1ccccn1 >> N=CC1(CO)C=C=CC=N1  4.51 ± 0.04  2.86 ± 0.03
C#N.C=CCc1ccccn1 >> N=CC/C=C/c1ccccn1  1.48 ± 0.03  -0.51 ± 0.03
C#N.C=CCc1ccccn1 >> C=CC[C@]12C=C[C@H](C=N1)N=C2  1.75 ± 0.03  0.70 ± 0.04
C#N.C=CCc1ccccn1 >> C=NC/C=C/c1ccccn1  1.81 ± 0.03  -0.17 ± 0.03
C#N.C=CCc1ccccn1 >> C=CCC1=NC(C#N)C=CC1  2.18 ± 0.03  0.25 ± 0.03
C#N.C=CCc1ccccn1 >> C=CCC1=NCC=CC1C#N  2.23 ± 0.03  0.26 ± 0.03
C#N.c1ccc(-c2ccccn2)cc1 >> C1=C[C@H]2N=C[C@@H]1C=C2c1ccccn1  1.94 ± 0.04  0.96 ± 0.04
C#N.O=C(O)Cc1ccccn1 >> N=COC(=O)Cc1ccccn1  1.14 ± 0.04  -0.02 ± 0.04
C#N.O=C(O)Cc1ccccn1 >> O=C(O)CC1=N[C@H]2C=C[C@@H]1N=C2  1.83 ± 0.04  0.74 ± 0.04
C#N.O=C(O)Cc1ccccn1 >> N#CC1C=CCN=C1CC(=O)O  2.25 ± 0.04  0.28 ± 0.04
C#N.O=C(O)Cc1ccccn1 >> C=NC1C=CC=N/C1=C/C(=O)O  2.39 ± 0.04  1.25 ± 0.04
C#N.O=C(O)Cc1ccccn1 >> N=CC1C=C=C(CC(=O)O)N=C1  4.55 ± 0.04  3.01 ± 0.04
C#N.c1ccc(-c2cccs2)nc1 >> C1=C[C@H]2C=N[C@@H]1N=C2c1cccs1  1.66 ± 0.04  0.63 ± 0.04
C#N.c1ccc(-c2cccs2)nc1 >> c1csc([C@@]23C=C[C@@H](C=N2)C=N3)c1  1.75 ± 0.04  0.88 ± 0.04
C#N.c1ccc(-c2cccs2)nc1 >> C1=C[C@H]2C=N[C@H]3C=CSC3=C2N=C1  2.04 ± 0.04  1.03 ± 0.04
C#N.c1ccc(-c2cccs2)nc1 >> N#CC1C=CS/C1=C1/CC=CC=N1  2.60 ± 0.04  0.96 ± 0.04
C#N.c1ccc(-c2cccs2)nc1 >> N=CC1C=C=C(c2ccccn2)S1  3.98 ± 0.04  2.78 ± 0.10